Calculated relative energies of isomers, kcal/mol (gas phase, no zero-point energy; best shapes found)

C=CC1=C[C@@H](S)[C@H](C)O1 < CC#C/C=C(\S)C(C)O < C=C=C1C[C@H]([C@H](C)O)S1 < C=C=C=C[C@@H](S)[C@H](C)O < C[C@@H]1OCC#CC[C@H]1S
0.0, 22.5 ± 0.7, 26.1 ± 0.7, 37.1 ± 0.7, 45.6 ± 0.7

---

C[C@@H]1CCCC[C@H]2OB[C@H]12 < BOC1=CC(C)CCCC1 < BOC(/C=C/C)CCC=C < BOC(=C)CC(C)CC=C
0.0, 4.0 ± 0.7, 22.3 ± 0.7, 23.1 ± 0.7

---

CC[C@@]1(N)O[C@@]1(C)CCl < COC(C)(CCl)C(C)=N < C=C(N)C(C)(CCl)OC
0.0, 1.0 ± 0.6, 4.9 ± 0.6

---

CO[C@@H]1C[C@@H]2O[C@]2(C)N1 < COC(C)NC(C)=C=O < CO/C(C)=[NH+]\C(C)=C\[O-]
0.0, 5.7 ± 0.6, 16.5 ± 0.6

---

C=C1C=NOC1C < C=CC(=C)/C=N\O < C=CC(=C)CN=O < C=C1[C]NOC1C < CC1C/C1=C/N=O < C=C1[C@@H](C)[C@@H]1N=O
0.0, 15.3 ± 0.5, 30.0 ± 0.5, 35.4 ± 0.5, 43.9 ± 2.1, 45.9 ± 0.5

---

F[C@@H]1NO[C@@H]2CCC[C@]12Cl < F[C@@H]1NO[C@@H]2CC[C@]12CCl < ON[C@@H](F)[C@]1(CCl)C=CC1 < C=CONC(F)C(=C)CCl < [O-][NH+]1C(F)C2(CCl)CCC12
0.0, 20.4 ± 0.7, 33.5 ± 0.7, 33.7 ± 0.7, 54.8 ± 0.7